Easiest reactions found, calculated (gas phase, electronic energies; reactants and products apart; machine-learned potential)

reaction, barrier, reaction energy (kcal/mol)
C1=C2CC2=CS1.N/C(S)=C\CF -> NC(=S)[C@H](CF)[C@@]12CSC=C1C2 | 22.5 ± 0.9 | -43.7 ± 0.8
C1=C2CC2=CS1.N/C(S)=C\CF -> N=C(S)[C@H](CF)[C@H]1SC=C2C[C@@H]21 | 35.5 ± 0.8 | -28.7 ± 0.8
C1=C2CC2=CS1.N/C(S)=C\CF -> N[C@](S)(/C=C\F)[C@@H]1SC=C2C[C@H]21 | 37.4 ± 0.8 | -18.5 ± 0.9
C/C=C/C(C)(CO)C(C)C -> C=O.CC/C=C(\C)C(C)C | 45.6 ± 0.4 | +19.6 ± 0.4
C/C=C/C(C)(CO)C(C)C -> C=CC.CC/C=C(/C)CO | 61.4 ± 0.4 | +26.3 ± 0.4
C/C=C/C(C)(CO)C(C)C -> CC[C@H]1OC[C@@]1(C)C(C)C | 71.0 ± 0.4 | +7.2 ± 0.4
C/C=C/C(C)(CO)C(C)C -> CC(C)[C@]1(C)CO[C@H](C)C1 | 72.0 ± 0.4 | -11.1 ± 0.4
C/C=C/C(C)(CO)C(C)C -> C/C=C/C(C)C(C)C.C=O | 91.8 ± 0.4 | +19.7 ± 0.4